Easiest calculated reactions found for O=S(=O)(Cl)CCc1ccccc1, by partner (gas phase, electronic energies; reactants and products apart; closed-shell steps only; from a machine-learned potential)

- ozone → O=S(=O)(Cl)C(Cc1ccccc1)OOO (barrier 31 ± 2 kcal/mol, reaction energy -42 ± 1 kcal/mol)
- phosphaethene → CPOS(=O)(Cl)=CCc1ccccc1 (barrier 38 ± 1 kcal/mol, reaction energy 11 ± 1 kcal/mol)
- water → O=S(O)(O)(Cl)CCc1ccccc1 (barrier 52 ± 1 kcal/mol, reaction energy 43 ± 1 kcal/mol)
- hydroxyborane → O=S(Cl)CCc1ccccc1.OBO (barrier 55 ± 1 kcal/mol, reaction energy -41 ± 1 kcal/mol)
- formonitrile oxide → C#N.O=S1(Cl)(CCc2ccccc2)OO1 (barrier 70 ± 1 kcal/mol, reaction energy 46 ± 1 kcal/mol)